Substituent effects on [R]COC(=O)OC with cyanomethanide (hydrogen transfer between molecules), calculated (electronic energies, gas phase; relative to the pair in contact; products in contact; lowest routes found; from a machine-learned potential, ±0.8 kcal/mol)

R = difluoromethyl: COC(=O)OCC(F)F.[CH2-]C#N → CC#N.COC(=O)O[CH-]C(F)F

| R | barrier (kcal/mol) | reaction energy (kcal/mol) |
|---|---|---|
| methoxycarbonyl | 7.5 | -11.2 |
| chloro | 9.9 | 3.8 |
| methylsulfonyl | 11.9 | -2.5 |
| vinyl | 14.5 | 4.7 |
| bromo | 15.3 | 8.1 |
| difluoromethyl | 17.4 | 10.1 |
| 2-oxopropyl | 23.3 | 19.8 |